Lowest calculated barriers found (electronic energies, gas phase; products apart; from a machine-learned potential, ±0.6 kcal/mol)

Reactant: CCC([SiH3])C(C)(F)F
Product: CC/C=C(/C)F.F[SiH3]
Reaction energy: -13 kcal/mol
Barrier: 35 kcal/mol

Reactant: CCC([SiH3])C(C)(F)F
Product: CC/C([SiH3])=C(\C)F.F
Reaction energy: 18 kcal/mol
Barrier: 61 kcal/mol

Reactant: CCC([SiH3])C(C)(F)F
Product: C=C(F)C([SiH3])CC.F
Reaction energy: 23 kcal/mol
Barrier: 64 kcal/mol

Reactant: CCC([SiH3])C(C)(F)F
Product: CC[C@H]1[SiH2][C@@]1(C)F.F
Reaction energy: 36 kcal/mol
Barrier: 74 kcal/mol